Reactions found by calculation (electronic energies, gas phase; relative to separate molecules; closed-shell steps only)

C/[CH:2]=C/C=[CH2:1].CO[CH:4]=[CH2:3] → CO[C@H:4]1[CH2:1]C=C[C@H:2](C)[CH2:3]1 ([4+2] cycloaddition): formed C1–C4, C2–C3; activation energy 26.6 ± 0.4 kcal/mol   ΔE = -38.8 ± 0.4 kcal/mol

C/[CH:2]=C/C=[CH2:1].CO[CH:4]=[CH2:3] → CO[C@H:4]1[C@@H:2](C)C=C[CH2:1][CH2:3]1 ([4+2] cycloaddition): formed C1–C3, C2–C4; activation energy 28.5 ± 0.4 kcal/mol   ΔE = -38.5 ± 0.4 kcal/mol

C=[CH:1]/C=[CH:2]/C.CO[CH:4]=[CH2:3] → C=[C:1]=C[C@H:2](C)[C@@H:4](OC)[CH3:3] (addition): broken C1–H5; formed C2–C4, H5–C3; activation energy 51.7 ± 0.4 kcal/mol   ΔE = -7.2 ± 0.4 kcal/mol

C/C(C#[N:3])=C/[O:1][c:2]1ccccc1 → CC(=C=[N:3][c:2]1ccccc1)C=[O:1] ([1,5] shift of a group): broken O1–C2; formed C2–N3; activation energy 70.5 ± 0.8 kcal/mol   ΔE = 7.7 ± 0.8 kcal/mol

N#C/C(=[CH:1]\O[c:3]1cccc[cH:4]1)[CH3:2] → N#CC([C@@H:1]1O[C@@:3]12C=CC=C[CH2:4]2)=[CH2:2] (rearrangement): broken C2–H5; formed C1–C3, C4–H5; activation energy 78.6 ± 0.9 kcal/mol   ΔE = 37.8 ± 0.8 kcal/mol